Calculated reactions (gas phase, no zero-point energy; closed-shell steps only; from a machine-learned potential)

From CCC(Br)C(=O)O

| product | barrier (kJ/mol) | kind |
|---|---|---|
| Br.C/C=C/C(=O)O | 244 ± 2 | loss of hydrogen bromide |
| CC(CBr)C(=O)O | 308 ± 2 |  |
| CCCBr.O=C=O | 313 ± 2 | loss of carbon dioxide |
| CCC(Br)=C(O)O | 314 ± 2 | [1,3] hydrogen shift |
| CCC(Br)=C=O.O | 337 ± 2 | loss of water |
| OC1(O)CCC1Br | 374 ± 9 |  |

From CCC(Br)[N+](=O)[O-]

| product | barrier (kJ/mol) | kind |
|---|---|---|
| C/C=C\Br.O=NO | 211 ± 2 |  |
| CCC(Br)ON=O | 266 ± 2 | [1,2] shift of a group |
| CC/C(Br)=[N+](/[O-])O | 273 ± 2 | [1,3] hydrogen shift |
| CC/C(Br)=[N+](\[O-])O | 278 ± 2 | [1,3] hydrogen shift |

From CC(=O)C[C@@H](Br)CC[C@@H]1CO1

| product | barrier (kJ/mol) | kind |
|---|---|---|
| CC(=O)CC(Br)CCCC=O | 256 ± 9 |  |
| CC(=O)CC(Br)C/C=C/CO | 257 ± 3 |  |
| CC(=O)CCC(Br)CC(C)=O | 267 ± 9 |  |